Calculated reactions, lowest barriers found (electronic energies, gas phase; products apart; closed-shell steps only; machine-learned potential, ±0.7 kcal/mol)

reaction, barrier, reaction energy (kcal/mol)
CC(=N)C(C)(S)N(N)C#N>>CC(=[NH2+])C(C)([S-])N(N)C#N,18,10
CC(=N)C(C)(S)N(N)C#N>>CC(=N)C(C)=S.N=C=NN,43,22
CC(=N)C(C)(S)N(N)C#N>>C/C(N)=C(/C)S.N#CN=N,45,27
CC(=N)C(C)(S)N(N)C#N>>C/C(S)=C(\C)NN=C=NN,52,37
CC(=N)C(C)(S)N(N)C#N>>C=C(S)C(C)=N.N=C=NN,53,24
N=CNNC(N)ON>>N=CNNC=N.NO,45,11
N=CNNC(N)ON>>NO[C@H]1NN[C@H](N)N1,51,-2
N=CNNC(N)ON>>N.N=CN/N=C\ON,53,13
N=CNNC(N)ON>>N=C(N)ON.N=CN,55,-21